[3,3] sigmatropic shift, calculated (gas phase, electronic energies; from a machine-learned potential)

(reaction energy; kJ/mol)
- C=C(C)N1C[C@@H](C)[C@@]1(N)C#N → C/C1=N\CC(C)C(N)=C=NC1: +125 ± 4
- C#C[C@@H](O)[C@@](CC)(N=C)NO → CC/C(=N/CC=C=CO)NO: -42 ± 3
- C=NC1CO/C(=C/C)C1 → C=C1OCC=NCC1C: +12 ± 3
- C[C@@H]1C2=C(C2)C[C@@H]1N=S → C/C=C1\CC12CC=NS2: -249 ± 9
- CC/C(O)=C(/N)NSC(C)=O → CCC(O)(OC(C)=S)C(=N)N: -53 ± 3
- C=C(Br)NC1CCN=N1 → N=C(Br)CN1CCC=N1: -41 ± 3
- O=C=C1CC=CCN1C(P)Cl → C=C[C@@H]1C/C(=N/[C@@H](P)Cl)C1=O: +33 ± 3
- CC1=N[C@@H](OC#N)[C@H](C)C1 → C[C@H]1C=N[C@](C)(N=C=O)C1: -86 ± 3
- C=CC(=C)CB(C)N=C → C=CC(=C)CCN=BC: -4 ± 3
- C/C=C(\Br)OC1C=C1C(=O)Br → C[C@@H](C(=O)Br)[C@H]1C=C1C(=O)Br: -109 ± 3
- N=CCC1(O)C=CC=NC1 → C=CNC1C=NCC(O)=C1: +26 ± 3
- CC(=O)NC(N=O)C(Cl)=C=S → CC(=N)OC(=S)/C(Cl)=C/N=O: +40 ± 9